Isomers, calculated energies in kcal/mol (electronic energies, gas phase; best shapes found)

CBOC(C)CCS  0
C[BH2-][SH+]CCC(C)=O  38 ± 1
C[BH2-][SH+]C/C=C(\C)O  48 ± 1
C=C(O)CC[SH+][BH2-]C  50 ± 1

---

CC1CC(C(F)=S)=C1Cl  0
CC1CSC(F)=C=C1Cl  21 ± 1
CC(C=S)C(Cl)=C=CF  26 ± 1
C/C(CS)=C(\Cl)C#CF  37 ± 1

---

CC(O)(O[SiH2]S)C(S)=C=N  0
C[C@@]1(O)O[SiH2]S[C@H]1[C]NS  23 ± 1
C[C@@]1(O)O[SiH2]S[C@@H]1[C]NS  26 ± 1
CC(O)(C#CNS)O[SiH2]S  26 ± 1
CC(O)(C=C=[NH+][S-])O[SiH2]S  28 ± 1

---

CC1CC[NH+]([O-])C1=O  0
CCC(C)C(=O)N=O  5 ± 2
CCC1(C)C(=O)N1O  16 ± 2

---

NOCCOC=O  0
O/C=N\OCCO  0
O=CNOCCO  4 ± 1
OC1NOCCO1  5 ± 1
O/C=N/OCCO  5 ± 1
ONC1OCCO1  5 ± 1

---

C=CN/C(=C\C)[Si@@H](C)[C@H](N)F  0
C=C[C@@]1([Si@@H](C)[C@H](N)F)CCN1  14 ± 1
C[C@@H](C1=[NH+]CC1)[Si-](C)[C@H](N)F  39 ± 1